Isomers by computed energy, kcal/mol (gas phase, no zero-point energy; best shapes found; from a machine-learned potential, ±0.6 kcal/mol)

| isomer | energy |
|---|---|
| CC1S[Si]12CCC2 | 0.0 |
| C=C1S[SiH]1CCC | 10.3 |
| C=C[SiH](C)C(C)=S | 15.3 |
| CC(=S)[SiH]1CCC1 | 19.8 |
| C=C(S)[SiH]1CCC1 | 20.7 |
| CC(S)=[Si]1CCC1 | 39.6 |

| isomer | energy |
|---|---|
| CC(=O)OC(C)P(C)C | 0.0 |
| CC(=O)CP(C)C(C)O | 10.9 |
| C=C(O)OC(C)P(C)C | 26.9 |

| isomer | energy |
|---|---|
| CC(CC/N=C\Br)C(=O)[SiH3] | 0.0 |
| CC(C/C=N\CBr)C(=O)[SiH3] | 4.8 |
| CC1(C(=O)[SiH3])CCN1CBr | 10.9 |
| CC1=C([SiH3])ON(CBr)CC1 | 27.1 |
| C=C/C(C)=C(/[SiH3])ONCBr | 43.1 |

| isomer | energy |
|---|---|
| CC(=O)OC(C)c1ccccc1 | 0.0 |
| CC1=C2C=CC=C[C@H]2[C@@](C)(O)O1 | 31.1 |
| C=C1O[C@H](C)[C@@]2(C=CC=CC2)O1 | 47.2 |
| C[C@H]1O[C@]2(C)O[C@H]3C=C[C@@H]2C1=C3 | 66.8 |

| isomer | energy |
|---|---|
| N[C@H]1N[C@H](F)O[C@H](Br)S1 | 0.0 |
| N=CN[C@H](F)O[C@@H](S)Br | 4.5 |
| N[C@@H](/N=C\F)S[C@H](O)Br | 7.4 |

| isomer | energy |
|---|---|
| CBOC(CC(C)C)OC | 0.0 |
| BOC(C)(CC(C)C)OC | 10.7 |
| C[BH2-]O/C(CC(C)C)=[O+]\C | 23.4 |